Calculated reactions, lowest barriers found (gas phase, electronic energies; products apart; machine-learned potential, ±0.7 kcal/mol)

reaction, barrier, reaction energy (kcal/mol)
NN1[C@H]2CSN(P)[C@]21O>>NNC1CSN(P)C1=O,21.4,-39.6
NN1[C@H]2CSN(P)[C@]21O>>NN(P)C1CSN=C1O,36.1,-28.7
NN1[C@H]2CSN(P)[C@]21O>>NN1C(=O)C1CSNP,40.8,4.6
NN1[C@H]2CSN(P)[C@]21O>>NNC1(O)C=CSN1P,49.3,-21.0
NN1[C@H]2CSN(P)[C@]21O>>NN1CCSN(P)C1=O,61.5,-45.1
CC(=O)OC(=O)CCC#N>>C=C=O.N#CCCC(=O)O,38.7,24.9
CC(=O)OC(=O)CCC#N>>CC(=O)O.N#CCC=C=O,39.5,28.1
CC(=O)OC(=O)CCC#N>>CC1(O)N=C=CCC(=O)O1,63.5,46.9
CC(=O)OC(=O)CCC#N>>CC(=O)CCC#N.O=C=O,74.8,-8.7
CC(=O)OC(=O)CCC#N>>C=C(O)OC(=O)CCC#N,75.5,18.9
CC(=O)OC(=O)CCC#N>>CC(=O)C(C#N)CC(=O)O,81.8,-0.8
CC(=O)OC(=O)CCC#N>>CC(=O)OC(=O)CC=C=N,94.4,27.0
CC(=O)OC(=O)CCC#N>>CC(=O)OC(=O)C1CC1=N,98.5,38.3
C=CC1(CN)CCP1N>>C/C=C1\CCP1N.C=N,53.4,22.5
C=CC1(CN)CCP1N>>C=CC1CCP1N.C=N,101.2,23.3
CCC1(S)OCCCO1>>CCC(=S)OCCCO,37.1,1.7
CCC1(S)OCCCO1>>CCC(=O)OCCCS,70.8,-16.0
CCC1(S)OCCCO1>>C/C=C(/S)OCCCO,71.9,19.2
CCC1(S)OCCCO1>>CC.S=C1OCCCO1,83.7,14.0
CCC1(S)OCCCO1>>CC1(CS)OCCCO1,85.2,2.9